Lowest calculated barriers found (gas phase, no zero-point energy; reactants and products apart; closed-shell steps only; from a machine-learned potential)

reactant: N=C(C=S)C(=O)CO
product: C=O.NC(=C=O)C=S
barrier: 2.24 ± 0.02 eV
reaction energy: 1.04 ± 0.02 eV

reactant: N=C(C=S)C(=O)CO
product: N=C1CSOCC1=O
barrier: 2.68 ± 0.03 eV
reaction energy: 0.09 ± 0.02 eV

reactant: N=C(C=S)C(=O)CO
product: NC(=C=S)C(=O)CO
barrier: 2.92 ± 0.09 eV
reaction energy: 0.07 ± 0.02 eV

reactant: N=C(C=S)C(=O)CO
product: C=O.N=CC=S.[C-]#[O+]
barrier: 2.97 ± 0.03 eV
reaction energy: 1.13 ± 0.02 eV

reactant: N=C(C=S)C(=O)CO
product: O=C(CO)C1=NC1S
barrier: 3.13 ± 0.02 eV
reaction energy: 1.17 ± 0.02 eV

* * *

reactant: CC(N)(F)CCCS
product: CC(=N)CCCS.F
barrier: 1.74 ± 0.02 eV
reaction energy: 0.65 ± 0.02 eV

reactant: CC(N)(F)CCCS
product: C=C(N)CCCS.F
barrier: 1.82 ± 0.02 eV
reaction energy: 0.89 ± 0.02 eV

reactant: CC(N)(F)CCCS
product: C/C(N)=C\CCS.F
barrier: 1.90 ± 0.03 eV
reaction energy: 0.81 ± 0.02 eV

reactant: CC(N)(F)CCCS
product: C=CCC(C)(N)F.S
barrier: 3.32 ± 0.02 eV
reaction energy: 0.85 ± 0.02 eV

reactant: CC(N)(F)CCCS
product: C=S.CCC(C)(N)F
barrier: 3.72 ± 0.02 eV
reaction energy: 1.13 ± 0.02 eV

reactant: CC(N)(F)CCCS
product: CC(=N)F.CCCS
barrier: 4.54 ± 0.02 eV
reaction energy: 0.76 ± 0.02 eV

* * *

reactant: O=C=C(Br)CO.S=C1CC2SN12
product: O=C1S[C@@H]2CC(=N2)S[C@]1(Br)CO
barrier: 0.93 ± 0.04 eV
reaction energy: -1.46 ± 0.04 eV

reactant: O=C=C(Br)CO.S=C1CC2SN12
product: [O-]C1=S2#[N+][C@@H]2CC(=S)[C@]1(Br)CO
barrier: 1.18 ± 0.04 eV
reaction energy: -0.92 ± 0.04 eV

reactant: O=C=C(Br)CO.S=C1CC2SN12
product: O=C=C(Br)CO[C@@]1(S)C[C@H]2SN21
barrier: 1.25 ± 0.04 eV
reaction energy: -0.62 ± 0.04 eV

reactant: O=C=C(Br)CO.S=C1CC2SN12
product: O=C(SC1=C[C@@H]2SN12)[C@@H](Br)CO
barrier: 1.34 ± 0.04 eV
reaction energy: -0.75 ± 0.04 eV

* * *

reactant: COC(C)(ON)SC
product: C=C(OC)SC.NO
barrier: 2.81 ± 0.02 eV
reaction energy: 0.88 ± 0.02 eV